Calculated relative energies of isomers, eV (gas phase, electronic energies; best shapes found; from a machine-learned potential)

COCCC(=O)CCO < COCC(=O)CCCO < COCC(C=O)CCO < CO/C=C/C(O)CCO < COCC(O)/C=C/CO < COC[C@H]1O[C@H]1CCO
0.00, 0.13 ± 0.02, 0.35 ± 0.02, 0.61 ± 0.02, 0.74 ± 0.02, 1.22 ± 0.02

C/C=C\C(=O)/C(C)=N\C < C/N=C(/C)C1=CCCO1 < C=N/C(C)=C1\CCCO1 < C=NC(C)=C=CCCO < C/N=C(/C)[C-]1CCC=[O+]1 < C/N=C(/C)[C-]1C=CC[OH+]1
0.00, 0.01 ± 0.03, 0.11 ± 0.03, 1.14 ± 0.03, 1.77 ± 0.09, 2.99 ± 0.03

CCC(NC(=O)F)OC < CC[C@H]1N[C@](O)(F)CO1 < CCC(N)OCC(=O)F < CCC(N)O/C=C(/O)F
0.00, 0.43 ± 0.03, 0.44 ± 0.03, 1.57 ± 0.03

O=C=CP=[SiH2] < C1=P[Si@H]2O[C@@H]12 < [C]1C=P[SiH2]O1 < C1=PC12O[SiH2]2
0.00, 0.13 ± 0.09, 0.37 ± 0.09, 0.64 ± 0.09

O=CC(Br)ON=O < O=CC(Br)[N+](=O)[O-] < O=[N+]([O-])[C@H]1O[C@H]1Br < [O-]/[N+](O)=C1\OC1Br
0.00, 0.21 ± 0.02, 1.00 ± 0.02, 2.37 ± 0.02

O=C1CPC1 < C=C1COP1 < C=C1OCP1 < OCC1=PC1 < C/P=C1\CO1 < OCC1=CP1 < P/C=C1\CO1 < C1OC12CP2
0.00, 0.71 ± 0.02, 1.15 ± 0.02, 1.28 ± 0.02, 1.57 ± 0.02, 1.60 ± 0.02, 1.76 ± 0.02, 1.79 ± 0.02